Computed reactions and their energies (gas phase, electronic energies; relative to separate molecules; ±4 kJ/mol)

product, reaction energy (kJ/mol)

# CP(C)OC=N.N=C(CN)CF
CP(C)O/C=N/C(N)(CN)CF	-67  (addition)